Calculated reaction energies (gas phase, electronic energies; products apart; closed-shell steps only; ±0.7 kcal/mol)

**C=C1CNC(C)(CONC)C1**

| product | reaction energy (kcal/mol) |
|---|---|
| C=C1CNC(C)(CO)C1.C=N | -16.7 |
| CNOC[C@]1(C)C[C@]2(C)CN12 | 27.0 |
| C.C=C1CN=C(CONC)C1 | 12.8 |


**C[SiH2][C@]1(Cl)C[C@H]1[C@@H](C)N**

| product | reaction energy (kcal/mol) |
|---|---|
| C[SiH2][C@]1(Cl)C[C-]1[C@@H](C)[NH3+] | 64.3 |
| C=C[C@@H]1C[C@@]1(Cl)[SiH2]C.N | 17.5 |
| CC=N.C[SiH2]C1(Cl)CC1 | 19.7 |